Calculated reaction energies (electronic energies, gas phase; reactants and products apart; closed-shell steps only; machine-learned potential, ±0.02 eV)

CNC(=N)C(C)C
* C/N=C(/N)C(C)C, ΔE = 0.13 eV
* CC(C)C#N.CN, ΔE = 0.55 eV
* CNC(N)=C(C)C, ΔE = 0.52 eV
* CN[C@@]1(N)C[C@@H]1C, ΔE = 1.07 eV
* CCC.CN=C=N, ΔE = 1.04 eV
* CCC.CNC#N, ΔE = 0.88 eV

C/C=C(\C)[C@@H](N)[C@H](F)Cl
* C/C=C(C)/C(N)=C/F.Cl, ΔE = 0.59 eV
* C/C=C(\C)C([NH3+])[C-](F)Cl, ΔE = 2.91 eV
* C/C=C(C)/C(N)=C\Cl.F, ΔE = 0.49 eV
* CC[C@@]1(C)N[C@H]1[C@H](F)Cl, ΔE = 0.42 eV

C=C=C(C)[C@@H]1CN(O)[C@@H]1O
* C=C/C(C)=C/CN(O)C=O, ΔE = -1.37 eV
* C=C/C(C)=C\CN(O)C=O, ΔE = -1.35 eV
* C=C=C(C)[C@@H]1C=N[C@@H]1O.O, ΔE = -0.62 eV
* C#C/C(C)=C/C(O)N(C)O, ΔE = 0.14 eV

COC1=CC#[PH]1.NNC(N)=S
* CO[C@@]12P[C@@H]1[C@H]2S/C(N)=N/N, ΔE = -1.33 eV

C=CC(C)(C)[SiH](C)O
* CC=C(C)C.C[SiH]=O, ΔE = 1.68 eV
* C=[SiH]O.CC=C(C)C, ΔE = 2.21 eV
* C.C=CC(C)(C)[SiH]=O, ΔE = 1.81 eV
* C=CC(C)C.C[SiH]=O, ΔE = 1.81 eV
* C=CC(C)(C)[SiH]=C.O, ΔE = 3.34 eV
* C[SiH]1OCCC1(C)C, ΔE = -0.15 eV

NC1=COCC1N=O
* NC1=CCOC1N=O, ΔE = -0.19 eV
* N=C=COC/C=N/O, ΔE = 0.67 eV
* NC1=COC/C1=N/O, ΔE = -0.86 eV